Loss of ethane, calculated (electronic energies, gas phase; closed-shell steps only; ±0.5 kcal/mol)

barrier in kcal/mol
CCB(O)OCN=O>>CC.O=BOCN=O  67
CCC(C)(N)SC>>CC.CSC(C)=N  101
CCC(N)(OC)N(C)O>>CC.COC(=N)N(C)O  92
CCCN=C=N>>C=NC#N.CC  90
CCB(S)CN>>CC.NCB=S  56
CCC(=C\N)/C(C)=C\P>>CC.CC(=C=CN)C=P  88